Loss of hydrogen cyanide, calculated (gas phase, electronic energies; relative to separate molecules; closed-shell steps only; from a machine-learned potential)

(barrier; kcal/mol)
CC(S)C1=NON1Cl.CNC1N=CN1 → C#N.CC([S-])C1=NON1Cl.CNC=[NH2+]: 33.6 ± 1.0
C=C/C(OC=N)=C(/C)N → C#N.C=CC(=O)C(C)N: 41.1 ± 0.6
CC(=C=NC#N)[C@H]1C=C[C@H]1F → C#N.C/C(C#N)=C1\C=CC1F: 64.3 ± 0.8
CC(=N)C(CC=N)ON → C#N.CC(=N)C(C)ON: 107.3 ± 2.1